[2+2] cycloaddition, calculated barrier and reaction energy (electronic energies, gas phase; relative to separate molecules; closed-shell steps only; from a machine-learned potential)

barrier, reaction energy in kJ/mol
- C=P.O=CC(F)(F)F → FC(F)(F)C1OCP1: 171 ± 2, -66 ± 2
- C=P.O=CC(F)F → FC(F)C1CPO1: 157 ± 9, -139 ± 2
- C=COC.O=CCc1ccccc1 → CO[C@@H]1C[C@H]2C=C(CC=O)C=C[C@H]21: 256 ± 9, +54 ± 2
- C=CO.NC=O → N[C@@H]1C[C@@H](O)O1: 218 ± 2, +3 ± 2
- C=P(C)(C)C.CSc1ccco1 → CSC12CP(C)(C)(C)C1C=CO2: 123 ± 4, +2 ± 4
- C=P.CC(=O)OC=O → CC1(OC=O)CPO1: 146 ± 2, -97 ± 2
- CC(=O)O.O=CC=O → C[C@]1(O)O[C@H](C=O)O1: 171 ± 1, +42 ± 1
- O=CO.O=COC(F)(F)F → O[C@H]1O[C@H](OC(F)(F)F)O1: 187 ± 3, +68 ± 3
- C=CO.O=CBr → O[C@@H]1C[C@@H](Br)O1: 155 ± 2, -36 ± 2
- C=P.O=CF → FC1CPO1: 158 ± 1, -84 ± 1